Computed reactions, easiest found (gas phase, electronic energies; products apart; closed-shell steps only)

reaction, barrier, reaction energy (kcal/mol)
CO/C=C\[N+](=O)OC(C)(C)C -> CO/C=C\O/N=[O+]\C(C)(C)C | 79.0 ± 0.8 | 20.8 ± 0.8
C=CC(CC)(CC)CO -> C=O.CC=C(CC)CC | 41.3 ± 0.4 | 15.5 ± 0.4
C=CC(CC)(CC)CO -> C/C=C(/CC)CO.C=C | 60.1 ± 0.4 | 23.4 ± 0.4
C=CC(CC)(CC)CO -> CCC1(CC)COC1C | 69.4 ± 0.4 | 4.6 ± 0.4
C=CC(CC)(CC)CO -> CCC1(CC)CCOC1 | 74.0 ± 0.4 | -10.8 ± 0.4
C=CC(CC)(CC)CO -> C=CC(CC)CC.C=O | 92.0 ± 0.4 | 18.6 ± 0.4
C=CC(CC)(CC)CO -> C=CC1(CC)CCC1.O | 105.0 ± 2.0 | 13.1 ± 0.4
C/N=N\N=C1/C(=O)C2=C1C2 -> C/N=N\N=C=C1CC1=C=O | 25.7 ± 0.7 | -34.8 ± 0.8
C/N=N\N=C1/C(=O)C2=C1C2 -> C=N/N=N\C1C(=O)C2=C1C2 | 39.7 ± 0.7 | 1.6 ± 0.7